Calculated reaction energies (gas phase, electronic energies; products apart; closed-shell steps only; ±3 kJ/mol)

**NCCCc1cccs1**
→ C1=CSC2(C1)CCCN2: energy change 26 kJ/mol
→ C=C1CC=CS1.C=CN: energy change 166 kJ/mol
→ C=CCc1cccs1.N: energy change 65 kJ/mol  (loss of ammonia)
→ C1=C[C@@H]2NCCC[C@H]2S1: energy change 34 kJ/mol
→ N[C@@H]1CC[C@]12C=CCS2: energy change 85 kJ/mol
→ NC[C@@H]1C[C@@]12C=CCS2: energy change 114 kJ/mol
→ C=N.CCc1cccs1: energy change 92 kJ/mol
→ C=C=CC(=S)CCCN: energy change 189 kJ/mol